Loss of methane, calculated (gas phase, electronic energies; products apart; closed-shell steps only; from a machine-learned potential, ±2 kJ/mol)

reaction energy in kJ/mol
CCC(C=O)/N=C(/F)SC>>C.CC/C(C=O)=N/C(F)=S  +57
CNC=C(O)O>>C.N=CC(=O)O  -47
CCC(O)(NCO)C(C)(C)O>>C.CCC(O)(NCO)C(C)=O  +31
C[C@@H](N)[C@H]1CCN1C>>C.CN1CCC1C=N  +70
CCNC/N=N/C(C)C>>C.C=C/N=N/CNCC  +95
CC[C@@](Cl)(Br)N(S)[C@@H](C)S>>C.CCC(Cl)(Br)N(S)C=S  +54
C/C(O)=C\C(=O)C(C)(C)C>>C.CC(C)(C)C(=O)C=C=O  +55
CCC(C)(F)N=C=N>>C.CC/C(F)=N/C#N  +53
CC[C@@H](C=N)[C@@H](C)O>>C.CCC(C=N)C=O  +56
CNC(C)(F)SCSC>>C.C/N=C(/F)SCSC  +62
CC1CC(=S)P1>>C.S=C1CC=P1  +80
CC[C@@](C)(F)[C@@](C)(N)F>>C.CCC(C)(F)C(=N)F  +68